N=CC=O with 13 partners: lowest calculated barriers found (gas phase, electronic energies; relative to separate molecules; from a machine-learned potential)

| partner | products | barrier (kcal/mol) | reaction energy (kcal/mol) |
|---|---|---|---|
| nitrone | CN1CNC(C=O)O1 | 2.6 ± 0.6 | -24.4 ± 0.6 |
| formonitrile oxide | O=CC1NC=NO1 | 8.5 ± 0.5 | -41.1 ± 0.5 |
| formic acid | NC(C=O)OC=O | 11.2 ± 0.5 | -14.3 ± 0.5 |
| hydroxyborane | N=CCOBO | 14.8 ± 0.4 | -54.1 ± 0.4 |
| phosphaethene | C1=COCPN1 | 16.8 ± 0.4 | -32.4 ± 0.5 |
| cyclopentadiene | O=C[C@@H]1N[C@H]2C=C[C@@H]1C2 | 18.1 ± 0.7 | -18.3 ± 0.6 |
| performic acid | N=CC(O)OOC=O | 24.1 ± 0.6 | -13.6 ± 0.6 |
| hydroxylamine | N=CC(O)NO | 28.0 ± 0.4 | -19.1 ± 0.4 |
| imidazole | NC(C=O)C1N=CC=N1 | 30.2 ± 0.7 | -6.4 ± 0.6 |
| ethanol | CCOC(O)C=N | 31.0 ± 0.5 | -16.1 ± 0.5 |
| phosphine | N/C=C\OP | 31.1 ± 2.0 | -20.2 ± 0.4 |
| ammonia | N=CC(N)O | 31.4 ± 0.4 | -10.6 ± 0.3 |
| silane | N=CCO[SiH3] | 35.3 ± 0.4 | -42.4 ± 0.4 |